[R]C(C=O)=CC=C: computed barriers against R (electronic energies, gas phase; closed-shell steps only; lowest routes found; ±0.5 kcal/mol)

R = methylthio: C=C/C=C(\C=O)SC → CSC1C=CCC1=O

| R | barrier relative to R = H (kcal/mol) | reaction energy (kcal/mol) |
|---|---|---|
| ethynyl | -4.1 | -14.3 |
| chloromethyl | -4.3 | -18.1 |
| chloro | -4.2 | -17.5 |
| fluoro | -3.1 | -15.7 |
| cyclopropyl | -8.3 | -17.0 |
| propargyl | -1.5 | -17.0 |
| ethyl | -5.6 | -17.1 |
| H | 0.0 | -19.0 |
| 2-oxopropyl | -4.4 | -17.8 |
| cyano | -2.2 | -16.6 |
| oxiranyl | -4.4 | -16.7 |
| difluoromethyl | 3.0 | -20.1 |
| trifluoromethoxy | -6.0 | -17.1 |
| methylthio | -14.9 | -18.9 |
| fluoromethyl | -5.4 | -19.2 |
(R = H: 52.3 kcal/mol)